Calculated reaction energies (electronic energies, gas phase; relative to separate molecules; products apart, ions in contact; closed-shell steps only; from a machine-learned potential)

C/[Si-]=[O+]\C=C(/C)N
* C/C(N)=C1\O[SiH]1C, reaction energy 8 ± 2 kJ/mol
* C=[Si-]/[O+]=C\C(C)N, reaction energy 180 ± 2 kJ/mol  ([1,5] hydrogen shift)
* C[Si-]1CC(N)C=[O+]1, reaction energy 66 ± 2 kJ/mol

* * *

CC(Cl)(Br)CCON
* Br.C/C(Cl)=C/CON, reaction energy 76 ± 3 kJ/mol  (loss of hydrogen bromide)
* Br.C=C(Cl)CCON, reaction energy 80 ± 3 kJ/mol  (loss of hydrogen bromide)
* C=C(Br)CCON.Cl, reaction energy 75 ± 2 kJ/mol  (loss of hydrogen chloride)
* C/C(Br)=C/CON.Cl, reaction energy 71 ± 2 kJ/mol  (loss of hydrogen chloride)
* C/C(Br)=C\CON.Cl, reaction energy 75 ± 2 kJ/mol  (loss of hydrogen chloride)

* * *

CC(N)CO.CC1=C2C(N)N2S1
* CC1=C([NH2+][C@@H](C)CO)[C@H](N)[N-]S1, reaction energy -125 ± 4 kJ/mol

* * *

C=CSC/C(C=S)=N/C
* C=CSC/C(=C/S)N=C, reaction energy -2 ± 3 kJ/mol  ([1,5] hydrogen shift)
* CN1C2=CSCC1SC2, reaction energy -29 ± 3 kJ/mol
* C=CSCC1(N=C)CS1, reaction energy -11 ± 3 kJ/mol
* C=CS/C=C(/C=S)NC, reaction energy -26 ± 3 kJ/mol  ([1,3] hydrogen shift)

* * *

NC1PC12CC2.O=C1CC=CC1
* N[C@@H]1P([C@H]2CCC(=O)C2)C12CC2, reaction energy -109 ± 4 kJ/mol  (addition)
* O=C1CC[C@@H](N[C@@H]2PC23CC3)C1, reaction energy -83 ± 4 kJ/mol  (addition)
* NC1P(OC2CC=CC2)C12CC2, reaction energy -76 ± 4 kJ/mol  (addition)
* C/C=C\CC(=O)P1C(N)C12CC2, reaction energy -26 ± 4 kJ/mol

* * *

C=C(C)C/[O+]=C\CCO
* C[C+]1COC(CCO)C1, reaction energy 13 ± 2 kJ/mol  (ring closure (ring of 5))

* * *

CCS[C@@](C)(N)[C@@H](C)N
* [CH2-][C@@]([NH3+])(SCC)[C@@H](C)N, reaction energy 274 ± 3 kJ/mol  ([1,3] hydrogen shift)
* C=CC(C)(N)SCC.N, reaction energy 80 ± 3 kJ/mol  (loss of ammonia)
* CC=N.CCS[C-](C)[NH3+], reaction energy 321 ± 3 kJ/mol
* C/C(N)=C(/C)N.CCS, reaction energy 85 ± 3 kJ/mol
* CCN.CCSC(C)=N, reaction energy 63 ± 3 kJ/mol

* * *

COO[C@@](C)(N)[C@H](C)C=S
* C/C=C/S.COOC(C)=N, reaction energy 58 ± 3 kJ/mol
* C/C(N)=C(/C)C=S.COO, reaction energy 41 ± 3 kJ/mol

* * *

CC(F)=C=C=C(O)N=S
* CC(F)=C=C1S2=NC12O, reaction energy -80 ± 9 kJ/mol
* C=C(F)C#C/C(O)=N\S, reaction energy -78 ± 9 kJ/mol  ([1,7] hydrogen shift)

* * *

COC12[CH-][S+]1O2.S=C1CC2SN12
* CO[C@@]1(SC2=C[C@@H]3SN23)CSO1, reaction energy -34 ± 4 kJ/mol

* * *

N[C@@H]1C[C@](Cl)(CO)CNO1
* Cl.NC1C=C(CO)CNO1, reaction energy 97 ± 3 kJ/mol  (loss of hydrogen chloride)
* N=CCC(Cl)(CO)CNO, reaction energy 71 ± 3 kJ/mol
* C=C(CO)CNOC=[NH2+].[Cl-], reaction energy 116 ± 3 kJ/mol  (loss of chloride)
* N=C[C@@](Cl)(CO)C[C@@H](N)O, reaction energy -102 ± 3 kJ/mol
* N[C@@H]1C[C@](Cl)(CO)[C@H](N)O1, reaction energy -145 ± 3 kJ/mol

* * *

C=C1OC(CF)CN1C
* CC(=O)N(C)C/C=C\F, reaction energy -49 ± 3 kJ/mol
* CC(=O)N(C)C/C=C/F, reaction energy -45 ± 3 kJ/mol
* C=C1OCC(F)CN1C, reaction energy 10 ± 3 kJ/mol
* C=C(O)N(C)C/C=C\F, reaction energy 57 ± 3 kJ/mol
* C=C1OC(CF)[CH-][NH+]1C, reaction energy 262 ± 3 kJ/mol  ([1,2] hydrogen shift)